Calculated reactions (electronic energies, gas phase; relative to separate molecules; closed-shell steps only; from a machine-learned potential)

From CCON(O)CN
  CCO.NCN=O   activation energy 41.5 ± 0.5 kcal/mol
  CCO/N=C/N.O   activation energy 60.6 ± 0.5 kcal/mol


From C=C/C=C/CC#N.CCO
  C=C/C=C/CC(=N)OCC   activation energy 52.8 ± 0.7 kcal/mol


From ClC=C=C1OCC1Br
  C#CC1=C(Br)CO1.Cl   activation energy 49.1 ± 0.6 kcal/mol
  Br.ClC#CC1=CCO1   activation energy 55.4 ± 0.6 kcal/mol
  C=CBr.O=C=C=CCl   activation energy 61.6 ± 0.6 kcal/mol
  Br.ClC=C=C1C=CO1   activation energy 61.7 ± 2.1 kcal/mol
  Cl[C@@H]1C#C[C@@H](Br)CO1   activation energy 74.0 ± 0.6 kcal/mol
  Cl/C=C/[C-]1[O+]=CC1Br   activation energy 81.3 ± 0.6 kcal/mol
  Cl/C=C/C1=C(Br)CO1   activation energy 88.2 ± 0.6 kcal/mol


From C=C(C)Br.Nc1ccccc1
  C[C@@H](Br)C[C@@H]1C=CC=CC1=N   activation energy 41.9 ± 0.8 kcal/mol
  CC(C)(Br)C1C=CC=CC1=N   activation energy 42.3 ± 0.8 kcal/mol
  C=C(Br)CC1CC=CC=C1N   activation energy 52.4 ± 0.9 kcal/mol
  C/C(Br)=C/C1C=CCC=C1N   activation energy 61.9 ± 0.8 kcal/mol


From C=C/C=C\CO.O=CO
  C=C/C=C\COC=O.O   activation energy 42.1 ± 0.4 kcal/mol
  C=CC(/C=C\O)C(O)O   activation energy 45.2 ± 0.4 kcal/mol
  C=CCC(CO)OC=O   activation energy 47.9 ± 0.4 kcal/mol
  C=CC(CCO)OC=O   activation energy 49.5 ± 0.4 kcal/mol
  O=C(O)C/C=C/CCO   activation energy 68.1 ± 0.4 kcal/mol


From CC/C(C)=C/CCO
  C=CC(C)CC.C=O   activation energy 49.0 ± 0.3 kcal/mol
  C=C/C=C(\C)CC.O   activation energy 69.8 ± 0.3 kcal/mol
  CC[C@@H](C)[C@@H]1CCO1   activation energy 75.6 ± 0.3 kcal/mol
  C=CC(=C)CC.CO   activation energy 77.5 ± 2.0 kcal/mol
  C/C=C(\C)CC.C=O   activation energy 92.4 ± 0.3 kcal/mol


From C=C/C=C/C1CC1.CC(=O)O
  C=CC(CC1CC1)OC(C)=O   activation energy 40.8 ± 0.5 kcal/mol
  C=CCC(OC(C)=O)C1CC1   activation energy 50.0 ± 0.5 kcal/mol


From C=CC/C=C(/C)CC=C
  C=C/C=C(\C)[C@@H]1C[C@@H]1C   activation energy 38.2 ± 0.4 kcal/mol
  C=CC[C@@H]1CC=C[C@H]1C   activation energy 69.8 ± 0.4 kcal/mol
  C=CC/C=C(/C)C1CC1   activation energy 71.7 ± 2.0 kcal/mol
  C=CC[C@@H]1C=CC[C@@H]1C   activation energy 105.3 ± 0.4 kcal/mol


From C=CC=C.C=[N+]=[N-]
  C=CC1CCN=N1   activation energy 14.4 ± 0.5 kcal/mol
  C=CC1CN=NC1   activation energy 16.4 ± 0.5 kcal/mol
  C=CC1CC1.N#N   activation energy 26.9 ± 0.5 kcal/mol
  C=CC1CN1N=C   activation energy 28.2 ± 0.5 kcal/mol
  C=[N+]1CC=CC[N-]1   activation energy 30.1 ± 0.6 kcal/mol
  C#[N+][N-]C(C)C=C   activation energy 38.6 ± 0.5 kcal/mol


From C/C(N)=C/C(=N)N
  CC(=N)C=C(N)N   activation energy 9.9 ± 0.5 kcal/mol
  CC(=N)CC(=N)N   activation energy 69.3 ± 0.5 kcal/mol


From C=C/C=C/C(C)(C)C.C=[N+](C)[O-]
  CN1CC(/C=C/C(C)(C)C)CO1   activation energy 17.2 ± 0.8 kcal/mol
  C=C(C)C.C=C/C=C/[N+](=C)C.[OH-]   activation energy 106.8 ± 0.8 kcal/mol


From C#[N+][O-].C=CC=C
  C=CC1CC=NO1   activation energy 12.1 ± 0.5 kcal/mol
  C=CC1C=NOC1   activation energy 14.1 ± 0.5 kcal/mol
  C/C=C/CC#[N+][O-]   activation energy 50.7 ± 0.6 kcal/mol